Calculated relative energies of isomers, kJ/mol (electronic energies, gas phase; best shapes found; ±3 kJ/mol)

| isomer | energy |
|---|---|
| CC[C@H]1C=NC[C@@]1(C)CC | 0 |
| C=N/C=C(/CC)C(C)CC | 71 |
| CC[C@H]1[C]NC[C@@]1(C)CC | 138 |